Computed activation energies (gas phase, no zero-point energy; closed-shell steps only)

product, barrier (eV)

From CPO
C=P.O	2.75 ± 0.01  (loss of water)
CP=O.[H][H]	3.04 ± 0.01  (loss of hydrogen)
C.O=P	3.12 ± 0.01  (loss of methane)
C=PO.[H][H]	3.58 ± 0.01  (loss of hydrogen)

From COPCC1CCC1
C=CCCCPOC	2.84 ± 0.09
C=C.C=CCPOC	3.05 ± 0.09  (retro-[2+2] cycloaddition)
C1CCC1.C=POC	4.00 ± 0.09

From CPS
CP=S.[H][H]	2.70 ± 0.01  (loss of hydrogen)
C=P.S	3.05 ± 0.01  (loss of hydrogen sulfide)
PCS	3.86 ± 0.01

From CPC(C)C
C=CC.CP	3.09 ± 0.02  (loss of propene)
C=C(C)PC.[H][H]	3.67 ± 0.09  (loss of hydrogen)
C.C/C=P/C	3.84 ± 0.09  (loss of methane)
C.C/C=P\C	3.87 ± 0.09  (loss of methane)
CP=C(C)C.[H][H]	4.23 ± 0.02  (loss of hydrogen)

From NPCC1CO1
C=CCOPN	2.15 ± 0.02
OC1CNPC1	2.55 ± 0.02
NPCCC=O	2.65 ± 0.09
NP/C=C/CO	2.70 ± 0.02
CC(=O)CPN	2.80 ± 0.09
CC1CP(N)O1	2.97 ± 0.02

From CPCCO
C=CPC.O	2.88 ± 0.02  (loss of water)
C=C.CPO	3.37 ± 0.02  (loss of ethylene)
C=PC.CO	3.48 ± 0.02  (loss of methanol)
C.C1CPO1	3.58 ± 0.02  (loss of methane)
CPCC=O.[H][H]	3.96 ± 0.02  (loss of hydrogen)
C=O.CPC	4.02 ± 0.02  (loss of formaldehyde)
CCOPC	4.34 ± 0.02

From CC(=O)NCPF
C/C(O)=N\CPF	2.06 ± 0.02  ([1,3] hydrogen shift)
CC1NCP(F)O1	2.42 ± 0.02
CC(=N)OCPF	3.00 ± 0.02  ([1,3] shift of a group)
C.O=C=NCPF	3.77 ± 0.02  (loss of methane)

From CN(C)PCCl
C=[PH](Cl)N(C)C	2.16 ± 0.02  ([1,2] shift of a group)
CCl.[CH2-][N+](C)=P	3.03 ± 0.09  (loss of chloromethane)
CN(C)/P=C\Cl.[H][H]	3.11 ± 0.02  (loss of hydrogen)